Computed reactions and their energies (electronic energies, gas phase; products apart; from a machine-learned potential, ±0.6 kcal/mol)

C/C(O)=N\C[SiH2]CO
1. CC(=O)NC[SiH2]CO; energy change -11.0 kcal/mol  ([1,3] hydrogen shift)
2. CC(=O)N1C[SiH]1CO.[H][H]; energy change 24.0 kcal/mol  (loss of hydrogen)
3. C/C(O)=N\C[SiH](C)O; energy change -50.5 kcal/mol
4. C=NC(=C)O.OC[SiH3]; energy change 43.2 kcal/mol
5. C=[SiH]C/N=C(\C)O.O; energy change 27.4 kcal/mol  (loss of water)
6. C=C=NC[SiH2]CO.O; energy change 35.2 kcal/mol  (loss of water)
7. C.O=C=NC[SiH2]CO; energy change 6.2 kcal/mol  (loss of methane)